Computed reactions and their energies (gas phase, no zero-point energy; reactants and products apart; from a machine-learned potential, ±0.6 kcal/mol)

{"reactant": "C=C(F)CC1=NC1", "reactions_kcal_mol": [{"product": "C=C(F)CCC#N", "reaction_energy": -41.6}, {"product": "C=C(F)[C@@H]1[C@H]2CN21", "reaction_energy": 10.3}, {"product": "C=C=CC1=NC1.F", "reaction_energy": 22.8, "type": "loss of hydrogen fluoride"}, {"product": "C#CCC1=NC1.F", "reaction_energy": 27.9, "type": "loss of hydrogen fluoride"}]}

{"reactant": "C=N[SiH2]C(=O)C=N", "reactions_kcal_mol": [{"product": "C=N/[SiH]=C(\\[O-])C=[NH2+]", "reaction_energy": 22.6, "type": "[1,4] hydrogen shift"}, {"product": "O=C1CNCN=[SiH]1", "reaction_energy": 8.9}, {"product": "C=N/[SiH]=C(/O)C=N", "reaction_energy": 24.6, "type": "[1,3] hydrogen shift"}, {"product": "C=N[SiH2]C(O)=C=N", "reaction_energy": 14.7, "type": "[1,3] hydrogen shift"}]}

{"reactant": "C=C=C(C=C=N)OCC", "reactions_kcal_mol": [{"product": "C=C1C(=N)C=C1OCC", "reaction_energy": -21.0, "type": "ring closure (ring of 4)"}, {"product": "CCOC1=C(C)C1C#N", "reaction_energy": -10.1}, {"product": "C#C/C(=C\\C=N)OCC", "reaction_energy": -9.5, "type": "[1,5] hydrogen shift"}, {"product": "C=C.C=CC(=O)C=C=N", "reaction_energy": -9.5, "type": "loss of ethylene"}, {"product": "C=C=C=CC#N.CCO", "reaction_energy": 3.3, "type": "loss of ethanol"}, {"product": "CC#CC=C=N.CC=O", "reaction_energy": 4.0, "type": "loss of acetaldehyde"}]}

{"reactant": "CC/N=C(/OC)SSCN", "reactions_kcal_mol": [{"product": "C=N.CC/N=C(/OC)SS", "reaction_energy": 26.4}, {"product": "CC/N=C1/NCSS1.CO", "reaction_energy": 9.7, "type": "loss of methanol"}, {"product": "C/C=N/C(=S)OC.NCS", "reaction_energy": 17.9}, {"product": "CCN=C=S.COSCN", "reaction_energy": 26.0}]}

{"reactant": "CNN(N)OOC", "reactions_kcal_mol": [{"product": "C/N=N/N.COO", "reaction_energy": -19.7}]}

{"reactant": "BrC1CCNO1.O=C/N=C1\\CS1", "reactions_kcal_mol": [{"product": "O[C@@H](/N=C1\\CS1)N1CC[C@H](Br)O1", "reaction_energy": -10.8, "type": "addition"}]}